Calculated reactions, lowest barriers found (gas phase, electronic energies; products apart; ±3 kJ/mol)

Reactant: O=C=CC1=C(S)CO1
Product: C=C(S)C(=O)C=C=O
Barrier: 97 kJ/mol
Reaction energy: -129 kJ/mol

Reactant: O=C=CC1=C(S)CO1
Product: O=C/C=C1/OCC1=S
Barrier: 125 kJ/mol
Reaction energy: -33 kJ/mol

Reactant: O=C=CC1=C(S)CO1
Product: O=C1C=C2OCC12S
Barrier: 151 kJ/mol
Reaction energy: 129 kJ/mol

Reactant: O=C=CC1=C(S)CO1
Product: O=C1C=C2OCC2S1
Barrier: 161 kJ/mol
Reaction energy: -90 kJ/mol

Reactant: C=C(C)NCC#CC
Product: C=C=C(C)CC(C)=N
Barrier: 146 kJ/mol
Reaction energy: -38 kJ/mol

Reactant: CC(C)CC/C(S)=C(/N)O
Product: CC(C)CC/C(S)=C(/[NH3+])[O-]
Barrier: 162 kJ/mol
Reaction energy: 79 kJ/mol

Reactant: CC(C)CC/C(S)=C(/N)O
Product: CC(C)CCC(S)C(=N)O
Barrier: 169 kJ/mol
Reaction energy: -25 kJ/mol

Reactant: CC(C)CC/C(S)=C(/N)O
Product: CC(C)CCC(S)C(N)=O
Barrier: 195 kJ/mol
Reaction energy: -83 kJ/mol

Reactant: CC(C)CC/C(S)=C(/N)O
Product: CC(C)CC/C([SH2+])=C(/[NH-])O
Barrier: 239 kJ/mol
Reaction energy: 196 kJ/mol

Reactant: CC(C)CC/C(S)=C(/N)O
Product: C=C(S)C(N)=O.CC(C)C
Barrier: 242 kJ/mol
Reaction energy: 7 kJ/mol

Reactant: CC(C)CC/C(S)=C(/N)O
Product: CC(C)CCC(=S)C(=N)O.[H][H]
Barrier: 255 kJ/mol
Reaction energy: 104 kJ/mol

Reactant: CC(C)CC/C(S)=C(/N)O
Product: CC(C)CCC(S)=C=N.O
Barrier: 276 kJ/mol
Reaction energy: 112 kJ/mol